[R]COC(C)=O with ammonia (addition): calculated barriers for 7 substituents R (gas phase, no zero-point energy; relative to separate molecules; lowest routes found; machine-learned potential, ±3 kJ/mol)

R = dihydroxyboryl: CC(=O)OCB(O)O.N → CC(N)(O)OCB(O)O

| R | barrier (kJ/mol) | reaction energy (kJ/mol) |
|---|---|---|
| propynyl | 167 | 19 |
| dihydroxyboryl | 198 | 22 |
| benzyl | 182 | 25 |
| trimethylsilyl | 181 | 19 |
| cyano | 172 | 13 |
| ethyl | 182 | 20 |
| acetyl | 182 | 17 |